[1,5] hydrogen shift, calculated (electronic energies, gas phase; closed-shell steps only)

barrier, reaction energy in kJ/mol
C#CC[C+]1CCC1COC → C#C/C=C1\CCC1C[OH+]C: 16 ± 2, -45 ± 2
C/C(O)=N/C(=O)C(=O)C=O → CC(=O)/N=C(\O)C(=O)C=O: 18 ± 3, 4 ± 3
CS/C(N)=C(/C=N)C(C)(O)Cl → CSC(=N)/C(=C\N)C(C)(O)Cl: 42 ± 3, -25 ± 3
C/C=C(NC)\C(N=O)=N\C → C=NC(=N\O)/C(=C\C)NC: 89 ± 9, -73 ± 9
COC(=C=N)C(C)=O → CO/C(C#N)=C(\C)O: 113 ± 2, -79 ± 2
C/C=C(/N)C(=S)Br → C=C/C(N)=C(\S)Br: 117 ± 2, -5 ± 2
CCC1=C(N)C(NO)C1 → CC[C@H]1C[C@H](N[O-])C1=[NH2+]: 168 ± 3, 155 ± 9
C/C=C(C)\C=C(/C)Cl → C=C/C(C)=C\C(C)Cl: 169 ± 2, 3 ± 2
COC1=C(F)C(Cl)=NC1 → COc1c[nH]c(Cl)c1F: 171 ± 3, -11 ± 3
O=NCOC1=CCC1S → [O-]NCOC1=CCC1=[SH+]: 173 ± 3, 115 ± 9
C/C(Br)=C(/F)C#CCN → C=C(Br)C(F)=C=CCN: 212 ± 3, 18 ± 3
NC12C=C(C=CC1)ON2 → NC12C=CC=C(C1)ON2: 253 ± 3, -18 ± 3
N/C=C1\C=CCCC1 → N=CC1=CCCCC1: 291 ± 2, -9 ± 2
O=C1CC=C1/C(F)=C(\Cl)Br → O=C1C=C/C1=C(/F)C(Cl)Br: 341 ± 3, 10 ± 3
C=C(C)C1=CCCC1F → CC(C)=C1C=CCC1F: 356 ± 3, -1 ± 3